Computed barriers and reaction energies (electronic energies, gas phase; from a machine-learned potential, ±0.02 eV)

reactant: C1=C[CH:1]2[BH-]3C(O1)[O+:2]32
product: C1=[O+]C2[BH-]([CH:1]=C1)[O:2]2
bonds: broken C1–O2
reaction energy: -0.92 eV
barrier: 0.19 eV

reactant: C1=CC2[BH-]3[CH:1](O1)[O+:2]32
product: C1=CC2[BH-]([CH:1]=[O+]1)[O:2]2
bonds: broken C1–O2
reaction energy: -0.51 eV
barrier: 0.19 eV

reactant: C1=C[O:3][CH:4]2[BH-:1]3[CH:2]1[O+:5]32
product: C1=[CH:2][BH-:1]([CH:4]=[O:5])[O+:3]=C1
bonds: broken B1–O5, C2–O5, O3–C4; formed B1–O3
reaction energy: -1.59 eV
barrier: 0.76 eV